Easiest computed reactions found for CS(=O)CBr, by partner (gas phase, electronic energies; relative to separate molecules; products apart, ions in contact; closed-shell steps only; machine-learned potential, ±2 kJ/mol)

formonitrile oxide: CS(=O)(=CN=O)CBr, barrier 83 kJ/mol, ΔE 38 kJ/mol
ozone: CS1(=O)(CBr)OOO1, barrier 37 kJ/mol, ΔE -34 kJ/mol
vinyl alcohol: CC(O)O[S+](C)[CH-]Br, barrier 209 kJ/mol, ΔE 14 kJ/mol
dimethylborane: CB(C)O.CSCBr, barrier 278 kJ/mol, ΔE -282 kJ/mol
hydrogen bromide: C[S+](O)CBr.[Br-], barrier -2 kJ/mol, ΔE -3 kJ/mol
hydrogen cyanide: C[S+]([CH-]Br)OC=N, barrier 202 kJ/mol, ΔE 58 kJ/mol